Calculated reactions, lowest barriers found (gas phase, no zero-point energy; machine-learned potential, ±0.6 kcal/mol)

# C[C@]1(O)O[C@H](N)[C@]1(C)F
→ CC(=O)[C@@](C)(F)[C@@H](N)O: ΔE -10.9 kcal/mol, barrier 39.6 kcal/mol